Calculated reactions (electronic energies, gas phase; from a machine-learned potential, ±0.6 kcal/mol)

C[C:2](C)(C=[CH2:1])[CH2:3]N=[CH2:4]>>C[C:2](C)=C[CH2:1][CH2:4]N=[CH2:3]
broken C2–C3; formed C1–C4
energy change -2.1 kcal/mol; Ea = 30.5 kcal/mol

C=N[CH2:3]C(C)(C)[CH:2]=[CH2:1]>>C=N[C@H:3]1C(C)(C)[C@@H:2]1[CH3:1]
broken C3–H4; formed C1–H4, C2–C3
energy change +2.4 kcal/mol; Ea = 73.5 kcal/mol

C=CC(C)(C)C[N:1]=[CH2:2]>>C=CC(C)(C)C[NH:1][CH:2]
broken C2–H3; formed N1–H3
energy change +34.8 kcal/mol; Ea = 82.8 kcal/mol